Calculated reaction path (electronic energies, gas phase; machine-learned potential, ±1.9 kJ/mol)

C=C1NCN=C1S → CC1=[NH+]CN=C1[S-] ([1,4] hydrogen shift)

Start (Å)
C 1.583 -0.502 -0.892
C 0.391 -0.140 -0.401
N -0.868 -0.316 -0.964
C -1.872 -0.031 0.060
N -1.156 0.604 1.151
C 0.093 0.537 0.881
S 1.278 1.162 1.998
H 1.671 -1.001 -1.845
H 2.485 -0.319 -0.333
H -1.001 -1.135 -1.532
H -2.638 0.649 -0.309
H -2.358 -0.938 0.430
H 2.296 1.144 1.133

Saddle point (Å), 128 kJ/mol above the start
C -1.242 1.368 -0.263
C -0.276 0.399 0.036
N 0.462 0.116 1.090
C 1.242 -1.105 0.830
N 0.819 -1.571 -0.465
C -0.055 -0.728 -0.916
S -1.117 -0.720 -2.250
H -1.028 1.960 -1.146
H -1.672 1.934 0.554
H 0.631 0.749 1.852
H 1.029 -1.870 1.577
H 2.306 -0.867 0.854
H -1.787 0.438 -1.247

Product (Å), 25 kJ/mol from the start
C -1.272 1.374 -0.237
C -0.330 0.254 -0.067
N 0.452 0.088 0.949
C 1.263 -1.133 0.742
N 0.840 -1.654 -0.508
C -0.092 -0.861 -1.018
S -0.954 -0.932 -2.452
H -0.837 2.073 -0.952
H -1.484 1.885 0.698
H 0.506 0.704 1.745
H 1.079 -1.823 1.568
H 2.319 -0.852 0.741
H -2.174 0.986 -0.703

Bond lengths, start to saddle to product (Å; atoms in order): S7–H13 1.34, 1.67, 2.87; C1–H13 2.71, 1.46, 1.09


CCC(C)(O)C#COC → C=C.COC=C=C(C)O (loss of ethylene)

Start (Å)
C -2.518 0.439 0.474
C -1.336 0.287 1.419
C 0.016 0.645 0.791
C 1.126 0.520 1.821
O 0.023 2.020 0.395
C 0.288 -0.224 -0.368
C 0.480 -0.922 -1.332
O 0.675 -1.675 -2.378
C 2.059 -1.778 -2.754
H -3.444 0.168 0.977
H -2.622 1.469 0.134
H -2.405 -0.204 -0.398
H -1.281 -0.739 1.786
H -1.461 0.941 2.285
H 2.082 0.771 1.366
H 0.933 1.210 2.640
H 1.171 -0.495 2.209
H -0.478 2.092 -0.420
H 2.460 -0.789 -2.961
H 2.623 -2.252 -1.954
H 2.078 -2.392 -3.648

Saddle point (Å), 217 kJ/mol above the start
C -2.226 0.057 0.378
C -1.268 0.425 1.350
C 0.509 0.707 0.806
C 1.260 0.404 2.079
O 0.614 2.086 0.567
C 0.703 -0.117 -0.320
C -0.150 -0.647 -1.133
O -0.145 -1.342 -2.270
C 1.164 -1.542 -2.800
H -2.730 -0.896 0.454
H -2.747 0.821 -0.186
H -1.266 -0.457 -0.698
H -1.112 -0.309 2.131
H -1.326 1.444 1.715
H 2.305 0.683 1.953
H 0.846 0.985 2.901
H 1.200 -0.655 2.314
H 0.395 2.229 -0.358
H 1.632 -0.580 -3.010
H 1.773 -2.087 -2.080
H 1.041 -2.117 -3.711

Product (Å), 54 kJ/mol from the start
C -3.324 0.230 0.895
C -2.205 0.478 1.571
C 1.107 0.707 0.455
C 1.717 0.230 1.731
O 1.275 2.064 0.308
C 0.497 -0.045 -0.430
C -0.242 -0.786 -1.223
O 0.186 -1.491 -2.303
C 1.577 -1.391 -2.552
H -3.776 -0.752 0.896
H -3.819 1.000 0.321
H -1.308 -0.903 -1.078
H -1.708 -0.294 2.141
H -1.749 1.459 1.571
H 2.783 0.457 1.743
H 1.258 0.752 2.570
H 1.575 -0.839 1.846
H 0.846 2.324 -0.512
H 1.856 -0.355 -2.754
H 2.148 -1.746 -1.693
H 1.780 -2.010 -3.419

Bond lengths, start to saddle to product (Å; atoms in order): C1–H12 1.09, 1.53, 3.04; C2–C3 1.53, 1.88, 3.50; C7–H12 3.12, 1.21, 1.08